Calculated barriers (electronic energies, gas phase; relative to separate molecules; closed-shell steps only)

**CCO/C(C)=C/O[SiH](C)C**

| product | barrier (kJ/mol) | kind |
|---|---|---|
| C=C.CC(=O)CO[SiH](C)C | 200 ± 3 | loss of ethylene |

---

**C=CCC#CS.CCN(C)SC**

| product | barrier (kJ/mol) | kind |
|---|---|---|
| C=CCC([C]S)CSN(C)CC | 267 ± 9 | addition |

---

**CO/C(=C/S)C(C)C**

| product | barrier (kJ/mol) | kind |
|---|---|---|
| COC1(C(C)C)CS1 | 179 ± 2 |  |
| C.C/C=C(/C=S)OC | 280 ± 2 | loss of methane |
| COC(C=S)C(C)C | 291 ± 2 | [1,3] hydrogen shift |
| C.C/C=C(\C=S)OC | 306 ± 2 | loss of methane |
| CCC.C[O+]=C=C[S-] | 372 ± 2 |  |

---

**C1CN2CC2=N1.C=NC(C)=O**

| product | barrier (kJ/mol) | kind |
|---|---|---|
| C/C(O)=N/CC1CN=C2CN21 | 173 ± 3 | addition |